Loss of hydrogen sulfide, calculated (gas phase, no zero-point energy; products apart; closed-shell steps only; from a machine-learned potential, ±2 kJ/mol)

reaction energy in kJ/mol
- CCC(O)(S)PC → CCC(=O)PC.S: 28
- C=NCC(C)(S)CC → C=NCC(=C)CC.S: 94
- C[C@@]1(S)COC[C@H]1O → C=C1COCC1O.S: 96
- C=C(CCC)C(C)([SiH3])S → C=C([SiH3])C(=C)CCC.S: 69
- C[C@@H]1CC[C@@](F)(S)[C@H](C)N1 → CC1=C(F)CCC(C)N1.S: 81
- C=NCC(C)(S)CC → C=NC/C(C)=C\C.S: 91
- COC(N)(S)CC(C)=S → COC(=N)CC(C)=S.S: 25
- BN(CC)[C@@]1(S)OC[C@@H]1N → BN([C]OCC=N)CC.S: 202
- CN1NCCC1(C)S → C=C1CCNN1C.S: 88
- SC1(CBr)CCS1 → BrCC1=CCS1.S: 97
- C[C@@]1(S)COC[C@H]1O → CC1=COCC1O.S: 62
- CCC(C)(N)N(C)CCS → C=CN(C)C(C)(N)CC.S: 55